Calculated reactions (gas phase, electronic energies; products apart; closed-shell steps only; from a machine-learned potential, ±2 kJ/mol)

CC1=C[CH2:1][CH:2]([F:3])C1=S → CC1=C[CH:1]=[CH:2]C1=S.[FH:3] (loss of hydrogen fluoride): broken C1–H4, C2–F3; formed F3–H4; barrier 265 kJ/mol, ΔE 56 kJ/mol

CC1=CC[CH:1](F)C1=[S:2] → CC1=CC[C:1](F)=C1[SH:2] ([1,3] hydrogen shift): broken C1–H3; formed S2–H3; barrier 295 kJ/mol, ΔE 22 kJ/mol

CC1=C[CH2:1]C(F)C1=[S:2] → CC1=C([SH:2])C(F)[CH:1]=C1 ([1,5] hydrogen shift): broken C1–H3; formed S2–H3; barrier 300 kJ/mol, ΔE 32 kJ/mol

C[C:1]1=CC[CH:2](F)[C:3]1=S → C/[CH:1]=C/C[C:2](F)=[C:3]=S (rearrangement): broken C1–C3, C2–H4; formed C1–H4; barrier 319 kJ/mol, ΔE 155 kJ/mol